Calculated reactions, lowest barriers found (gas phase, no zero-point energy; reactants and products apart; closed-shell steps only)

product, barrier, reaction energy (kJ/mol)

Start: C#COB(C)O.FC#CC(=S)N1OS1
CB(O)OC1=CC(F)=C=C(N2OS2)S1	64 ± 4	-286 ± 4  ([4+2] cycloaddition)
CB(O)OC1=CSC(N2OS2)=C=C1F	88 ± 4	-287 ± 4  ([4+2] cycloaddition)
C#COB(O)CSC(=C=CF)N1OS1	178 ± 9	-115 ± 4  (addition)
C#COB(O)CC(F)=C=C(S)N1OS1	196 ± 4	-143 ± 4  (addition)
Start: C=C(CCBr)CPC
C=C(C)CCBr.C=P	190 ± 2	+119 ± 2
CP1CC1(C)CCBr	233 ± 2	-14 ± 2
Br.C=CC(=C)CPC	244 ± 2	+77 ± 2  (loss of hydrogen bromide)
CP[C@H]1C[C@H]1CCBr	321 ± 9	+28 ± 2
CPC[C@]1(C)C[C@@H]1Br	324 ± 9	+33 ± 2
Start: CCSC(Cl)Cl.O[C@H]1C[C@H]1Cl
CCSC(Cl)(Cl)[C@H](O)[C@@H](C)Cl	248 ± 9	-149 ± 3
Start: ClC=C=C1CCC[SiH2]O1
C#CC1=CCC[SiH2]O1.Cl	180 ± 3	+59 ± 3  (loss of hydrogen chloride)
Cl/C=C/[C-]1CCC[SiH]=[O+]1	236 ± 9	+88 ± 9  ([1,4] hydrogen shift)
O[SiH2]CCC=C=C=CCl	348 ± 3	+65 ± 3